Easiest reactions found, calculated (gas phase, no zero-point energy; ±0.5 kcal/mol)

Start: CPC1=C2[CH-][NH+]21

| product | reaction energy (kcal/mol) | barrier (kcal/mol) | kind |
|---|---|---|---|
| CPC#CC=N | -93 | 7 |  |
| C#CC(=N)PC | -88 | 12 |  |